Computed reactions and their energies (electronic energies, gas phase; products apart; closed-shell steps only; ±0.7 kcal/mol)

CNNCC(C)([C:2](C)=[CH2:1])[PH2:3] → CNNCC1(C)[C:2](C)([CH3:1])[PH:3]1 (rearrangement): broken P3–H4; formed C1–H4, C2–P3; energy change -6 kcal/mol

C=C(C)C(C)(P)[CH2:1][NH:2][NH:3]C → C=C(C)C(C)(P)[CH:1]=[NH:2].C[NH2:3] (loss of methylamine): broken C1–H4, N2–N3; formed N3–H4; energy change -10 kcal/mol

C=C(C)C(C)(P)C[NH:1][NH:2][CH3:3] → C=C(C)C(C)(P)C[NH2:1].[NH:2]=[CH2:3] (fragmentation): broken N1–N2, C3–H4; formed N1–H4; energy change -5 kcal/mol

C=C(C)[C:1](C)(P)[CH2:2][NH:3]NC → C=C(C)[CH:1](C)P.CN[N:3]=[CH2:2] (fragmentation): broken C1–C2, N3–H4; formed C1–H4; energy change 10 kcal/mol